Retro-[4+2] cycloaddition, calculated (electronic energies, gas phase; closed-shell steps only; from a machine-learned potential, ±0.6 kcal/mol)

barrier in kcal/mol
CC1(Br)C=NOCO1>>C/C(Br)=C/N=O.C=O  58.0
CCN1C=CCCC1>>C=C.C=C/C=N/CC  61.5
OC1C=NCN=C1>>C#N.C=N/C=C/O  49.3
CC1=C=CC(N)ON1>>C#CC(C)=N.NC=O  11.7
CC1(CO)COCC(F)=N1>>C=C(F)/N=C(\C)CO.C=O  64.7
CCC1=C(F)CCCC1>>C=C.C=C(F)C(=C)CC  69.4